Calculated reactions, lowest barriers found (electronic energies, gas phase; products apart; closed-shell steps only; ±0.4 kcal/mol)

{"reactant": "CCN/N=C(/NOO)OO", "reactions_kcal_mol": [{"product": "CC[NH+](O)/N=C(\\[O-])NOO", "barrier": 13.1, "reaction_energy": -40.6, "type": "[1,4] shift of a group"}]}


{"reactant": "C=C/N=C1\\[C@H](C)[C@H]1O", "reactions_kcal_mol": [{"product": "C=CN/C(C=O)=C/C", "barrier": 12.6, "reaction_energy": -33.4}, {"product": "C/C=N/C1=C(C)C1O", "barrier": 69.0, "reaction_energy": 1.4, "type": "[1,5] hydrogen shift"}]}


{"reactant": "CCC(=O)C1(C)CCCO1", "reactions_kcal_mol": [{"product": "CC/C(O)=C(\\C)CCC=O", "barrier": 62.7, "reaction_energy": 13.1}, {"product": "C=C(CCCO)C(=O)CC", "barrier": 69.0, "reaction_energy": 11.5}, {"product": "C=C.CC1(C=O)CCCO1", "barrier": 83.8, "reaction_energy": 33.1, "type": "loss of ethylene"}, {"product": "CCC(=O)/C(C)=C\\CCO", "barrier": 84.2, "reaction_energy": 12.6}, {"product": "C=CCC(C)(O)C(=O)CC", "barrier": 86.4, "reaction_energy": 8.4}, {"product": "CC[C@]1(O)[C@@H]2CO[C@@]1(C)C2", "barrier": 98.4, "reaction_energy": 25.6}, {"product": "CC[C@]1(O)[C@@H]2CC[C@@]1(C)O2", "barrier": 119.7, "reaction_energy": 19.4}]}